Computed reactions, easiest found (electronic energies, gas phase; relative to separate molecules; products apart, ions in contact; closed-shell steps only)

**CC/N=C(\CO)OC#CP**

| product | barrier (kcal/mol) | reaction energy (kcal/mol) | kind |
|---|---|---|---|
| CC/N=C1\CO/C(=C/P)O1 | 51.8 ± 0.7 | -38.9 ± 0.7 |  |
| CC/N=C1\COC(P)[C]O1 | 69.3 ± 0.7 | 21.5 ± 0.7 |  |
| C=C.N=C(CO)OC#CP | 74.8 ± 0.7 | 15.7 ± 0.7 | loss of ethylene |

* * *

**C[SiH2][C@H]1C[C@H](C)[C@@H]1C=O**

| product | barrier (kcal/mol) | reaction energy (kcal/mol) | kind |
|---|---|---|---|
| C=CCC(/C=C/O)[SiH2]C | 52.6 ± 0.6 | 8.1 ± 0.6 |  |

* * *

**CC(O)(Cl)N1CC1**

| product | barrier (kcal/mol) | reaction energy (kcal/mol) | kind |
|---|---|---|---|
| CC(=O)N1CC1.Cl | 12.3 ± 0.5 | 2.5 ± 0.5 | loss of hydrogen chloride |
| C=C(O)N1CC1.Cl | 25.3 ± 0.5 | 22.1 ± 0.5 | loss of hydrogen chloride |
| CC1(O)CCN1Cl | 55.1 ± 0.5 | 13.0 ± 0.5 |  |
| C/C(O)=N/CCCl | 55.1 ± 0.5 | -21.2 ± 0.5 |  |
| C=C(O)[NH+]1CC1.[Cl-] | 75.5 ± 0.5 | 25.4 ± 0.5 | loss of chloride |

* * *

**C=C1CB1C.C=C1NC1CO**

| product | barrier (kcal/mol) | reaction energy (kcal/mol) | kind |
|---|---|---|---|
| CB1C=C1C[C@]1(C)N[C@@H]1CO | 30.7 ± 0.8 | -55.8 ± 0.8 | addition |
| C=C1N[C@H]1COC[C@H]1CB1C | 46.7 ± 0.8 | -19.8 ± 0.8 | addition |

* * *

**CB1C=CNCO1**

| product | barrier (kcal/mol) | reaction energy (kcal/mol) | kind |
|---|---|---|---|
| C=N/C=C\B(C)O | 59.4 ± 0.5 | 7.9 ± 0.5 |  |
| CB1OCC1C=N | 74.9 ± 0.5 | 20.0 ± 0.5 | [1,3] shift of a group |
| C[B-]1=CC[NH+]=CO1 | 76.9 ± 0.5 | 31.8 ± 0.5 | hydrogen shift |
| C=[O+]/[B-](C)=C\C=N | 78.8 ± 0.5 | 66.9 ± 0.5 | ring opening |

* * *

**N=CCC(F)(N=O)NS**

| product | barrier (kcal/mol) | reaction energy (kcal/mol) | kind |
|---|---|---|---|
| NC1CC(F)(N=O)[NH+]1[S-] | 24.6 ± 0.6 | 20.7 ± 0.6 |  |
| N[C@H]1C[C@@](F)(N=O)NS1 | 36.7 ± 0.6 | -11.9 ± 0.7 |  |
| N=CCC(F)(N=[SH+])N[O-] | 47.7 ± 0.7 | 21.0 ± 2.1 | [1,3] hydrogen shift |
| N/C=C/C(F)(N=O)NS | 61.3 ± 0.6 | -0.8 ± 0.6 | [1,3] hydrogen shift |

* * *

**Cn1oc(N)nc1=S**

| product | barrier (kcal/mol) | reaction energy (kcal/mol) | kind |
|---|---|---|---|
| CN1S/C1=N/C(N)=O | 18.5 ± 0.6 | 0.3 ± 0.6 | [1,5] shift of a group |
| Cn1oc(=N)[nH]c1=S | 55.8 ± 0.6 | 1.7 ± 0.6 | [1,3] hydrogen shift |

* * *

**C#CC(=C)O.N[C@H]1C[C@@]1(S)Cl**

| product | barrier (kcal/mol) | reaction energy (kcal/mol) | kind |
|---|---|---|---|
| CC(O)=C=CS[C@@]1(Cl)C[C@@H]1N | 35.2 ± 0.8 | -25.8 ± 0.8 | addition |
| C=C=C(O)CS[C@@]1(Cl)C[C@@H]1N | 36.8 ± 2.1 | -22.7 ± 0.8 | addition |
| CC(O)=C=C[C@H]1[C@H](N)[C@]1(S)Cl | 63.9 ± 0.8 | -26.5 ± 0.8 | addition |
| CC(O)=C=C[C@]1(N)C[C@@]1(S)Cl | 65.1 ± 0.8 | -27.6 ± 0.8 | addition |
| C#C[C@H](O)CS[C@@]1(Cl)C[C@@H]1N | 65.4 ± 0.8 | -18.7 ± 0.8 | addition |